Lowest calculated barriers found (electronic energies, gas phase; products apart; closed-shell steps only)

reaction, barrier, reaction energy (kJ/mol)
CC1=C(C(N)=S)OCCS1 -> C=C1SCCO/C1=C(\N)S | 151 ± 3 | 95 ± 3
CC1=C(C(N)=S)OCCS1 -> C=C.CC(=S)C(=O)C(N)=S | 204 ± 3 | 119 ± 3
CC1=C(C(N)=S)OCCS1 -> CC1=COCCS1.N=C=S | 281 ± 3 | 79 ± 3
CC1=C(C(N)=S)OCCS1 -> C=CSC(C)C(=O)C(N)=S | 293 ± 3 | 14 ± 3
CC1=C(C(N)=S)OCCS1 -> NC1=C2OCCSC2CS1 | 306 ± 9 | 23 ± 3
CC1=C(C(N)=S)OCCS1 -> C=COC(C(C)=S)C(N)=S | 340 ± 3 | 80 ± 3
CC(ON)C1(C)COC1 -> C=CC1(C)COC1.NO | 276 ± 3 | 85 ± 3
CC(ON)C1(C)COC1 -> C=C(C)C(C)ON.C=O | 283 ± 3 | 38 ± 3
CN[Si@](C)(CO)[C@H](C)OC -> C.C/N=[Si](/CO)C(C)OC | 339 ± 3 | 206 ± 3
CN[Si@](C)(CO)[C@H](C)OC -> C.CN/[Si](CO)=C(/C)OC | 416 ± 3 | 225 ± 3
CN1CO/C1=N\C=S -> C=[N+](C)C(=O)/N=C\[S-] | 140 ± 2 | -11 ± 2
CN1CO/C1=N\C=S -> C=O.CN=C=NC=S | 195 ± 2 | 77 ± 2
CN1CO/C1=N\C=S -> S/C=N\C12CN1CO2 | 248 ± 2 | 113 ± 2